Easiest reactions found, calculated (electronic energies, gas phase; reactants and products apart; from a machine-learned potential)

Start: C[C@]1(CN)OC[C@H]2C=C21

| product | reaction energy (kcal/mol) | barrier (kcal/mol) |
|---|---|---|
| C=O.CC(CN)=C1C=C1 | +21.4 ± 0.6 | 42.1 ± 0.7 |
| C/C(CN)=C1/CC1C=O | -33.6 ± 0.6 | 50.1 ± 0.6 |
| C/C(=C/N)C1=CC1CO | -19.0 ± 0.6 | 60.7 ± 0.7 |


Start: N/C=C(/F)P1NO1.N=C1S[C@H]2S[C@@H]12

| product | reaction energy (kcal/mol) | barrier (kcal/mol) |
|---|---|---|
| N=C[C@](F)(P1NO1)[C@]1(N)S[C@H]2S[C@H]21 | -21.1 ± 0.9 | 28.6 ± 0.9 |


Start: C#CNC=O

| product | reaction energy (kcal/mol) | barrier (kcal/mol) |
|---|---|---|
| [c-]1coc[nH+]1 | +16.7 ± 0.3 | 25.3 ± 0.3 |
| C#C/N=C/O | +5.7 ± 0.3 | 42.3 ± 0.4 |
| C#COC=N | +21.3 ± 0.4 | 66.6 ± 0.4 |
| C=C=NC=O | -6.1 ± 0.3 | 76.3 ± 0.4 |
| C#CN=C=O.[H][H] | +24.6 ± 0.4 | 83.0 ± 0.8 |